Loss of ammonia: 12 computed examples (electronic energies, gas phase; closed-shell steps only; machine-learned potential)

barrier in kJ/mol
CCC(N)(O)CCBr>>CCC(=O)CCBr.N  169 ± 2
CS[C@H](C)[C@H](C)[C@@](C)(N)O>>CS[C@H](C)[C@H](C)C(C)=O.N  173 ± 3
CC(N)(N)C(N)=O>>CC(=[NH2+])C(=N)[O-].N  173 ± 2
NC/N=C1/OC[C@H]2C[C@H]2N1N>>N.N/C=N\C1=N[C@@H]2C[C@@H]2CO1  226 ± 9
C/C(=C\NCN)C(C)C>>C=N/C=C(\C)C(C)C.N  228 ± 3
CN=C=C(C)C(N)N>>CN=C=C(C)C=N.N  241 ± 2
CC(N)(N)CSC(=O)CN>>CC(=N)CSC(=O)CN.N  259 ± 3
C=C=C(S)SCCN>>C=C=C(S)SC=C.N  261 ± 2
CC=C=NC(N)(N=O)NNC>>CC=C=N/C(N=O)=N/NC.N  262 ± 3
C[C@H]1C[C@H](Cl)O[C@H](N)C1>>C[C@@H]1C=CO[C@@H](Cl)C1.N  311 ± 3
NC1CCOCC1=C=O>>N.O=C=C1C=CCOC1  317 ± 3
NC(=O)C1CC1>>N.O=C=C1CC1  348 ± 2